Calculated relative energies of isomers, eV (gas phase, electronic energies; best shapes found; machine-learned potential, ±0.02 eV)

CP(C)C(=O)/C=C\O  0.00
CP(C)/C(O)=C/C=O  0.05
CP(C)C(=O)CC=O  0.20
CP(C)C(=O)/C=C/O  0.35
CP(C)/C(O)=C\C=O  0.41
CP1OC1(C)CC=O  0.52
C=C([O-])[P+](C)(C)C=O  1.45

C/C(CO)=N\C(C)(C)S  0.00
CC(C)(S)NC1(C)CO1  0.69
CC(C)([S-])[NH2+]C1(C)CO1  1.65

FC(F)/C=C\Cc1ccco1  0.00
FC(F)/C=C\C=C1\C=CCO1  0.31
C=C1C=CC(/C=C\C(F)F)O1  0.57
FC(F)=C[C@@H]1C[C@]12CC=CO2  1.29
FC(F)[C@H]1[C@@H]2C=C[C@@]3(C[C@@H]13)O2  1.84

SCC1C=CN=N1  0.00
[N-]=[N+]=C/C=C/CS  0.48
C=C/C=C\N=N/S  0.96
N=NC=C=CCS  1.47